Easiest reactions found, calculated (gas phase, electronic energies; products apart; closed-shell steps only)

**CCOC(C)CBr**

| product | barrier (eV) | reaction energy (eV) |
|---|---|---|
| CCOCC(C)Br | 2.46 ± 0.03 | 0.04 ± 0.02 |
| Br.C=C(C)OCC | 2.61 ± 0.02 | 0.62 ± 0.02 |
| C=CCBr.CCO | 3.04 ± 0.02 | 0.84 ± 0.02 |
| C/C=C\Br.CCO | 3.06 ± 0.02 | 0.81 ± 0.02 |
| C=C.CC(O)CBr | 3.10 ± 0.02 | 0.71 ± 0.02 |
| C/C=C/Br.CCO | 3.17 ± 0.02 | 0.83 ± 0.02 |
| Br.CC1CCCO1 | 3.25 ± 0.02 | 0.17 ± 0.02 |

---

**CC(=C(N)N)N1CC1**

| product | barrier (eV) | reaction energy (eV) |
|---|---|---|
| CC/N=C(/C)C(=N)N | 1.58 ± 0.09 | -1.21 ± 0.02 |
| C/C(=C(\[NH-])[NH3+])N1CC1 | 2.31 ± 0.02 | 1.66 ± 0.02 |
| CC/N=C(\C)C(=N)N | 2.37 ± 0.02 | -1.43 ± 0.02 |
| CC(C(=N)N)N1CC1 | 2.54 ± 0.02 | -0.53 ± 0.02 |
| C=C(C(=N)N)N1CC1.[H][H] | 2.70 ± 0.02 | 0.98 ± 0.02 |

---

**CC#CC1(F)CCN1C**

| product | barrier (eV) | reaction energy (eV) |
|---|---|---|
| CC#CC1=CCN1C.F | 1.65 ± 0.03 | 0.86 ± 0.03 |
| C=NCCC(F)=C=CC | 1.78 ± 0.03 | -0.03 ± 0.03 |
| C=C=C=C1CCN1C.F | 1.82 ± 0.03 | 0.99 ± 0.03 |
| CC1=CC2(F)CCN2C1 | 2.78 ± 0.03 | -1.42 ± 0.03 |

---

**CO[C@@H]1C[C@]1(C)N=N**

| product | barrier (eV) | reaction energy (eV) |
|---|---|---|
| COC1CNN=C1C | 1.83 ± 0.02 | -1.34 ± 0.02 |

---

**C#CC(C)(C)C(C)(C)C#N**

| product | barrier (eV) | reaction energy (eV) |
|---|---|---|
| CC(C)=C=CN=C=C(C)C | 2.37 ± 0.03 | 1.23 ± 0.03 |
| C=C(C)C#N.C=C=C(C)C | 2.58 ± 0.03 | 0.93 ± 0.03 |
| C#CC(=C)C.CC(C)=C=N | 2.96 ± 0.03 | 2.11 ± 0.03 |
| CC1(C)C#CC(=N)C1(C)C | 3.90 ± 0.03 | 2.47 ± 0.03 |
| CC(C)=C/N=C\C1=C(C)C1 | 5.23 ± 0.03 | 1.44 ± 0.03 |

---

**CC1=C(CO)C(=O)N=C=C1S**

| product | barrier (eV) | reaction energy (eV) |
|---|---|---|
| C/C(C(=C=O)CO)=C(\S)C#N | 0.04 ± 0.03 | -0.84 ± 0.04 |
| CC1=C(CO)C(=O)N=CC1=S | 1.76 ± 0.09 | -1.50 ± 0.04 |